Calculated reaction path (electronic energies, gas phase; machine-learned potential, ±0.6 kcal/mol)

NCC1=C[C@@H]2CC[C@H]1C2 → C=C.NCC1=CCC=C1 (retro-[4+2] cycloaddition)

Start (Å)
C 0.723 -0.787 -1.928
C 0.064 0.598 -1.686
C -0.786 0.361 -0.406
C -1.255 -1.080 -0.650
C 0.174 -1.639 -0.748
C 0.778 -1.055 0.509
C 0.212 0.144 0.713
C 0.575 1.185 1.715
N -0.617 1.644 2.431
H 0.402 -1.209 -2.881
H 1.810 -0.744 -1.928
H -0.581 0.874 -2.519
H 0.794 1.394 -1.549
H -1.543 1.115 -0.215
H -1.810 -1.491 0.191
H -1.824 -1.195 -1.574
H 0.282 -2.711 -0.882
H 1.614 -1.472 1.053
H 1.364 0.795 2.367
H 0.988 2.051 1.191
H -0.379 2.397 3.062
H -0.990 0.892 2.995

Saddle point (Å), 48.4 kcal/mol above the start
C 0.829 -0.544 -2.188
C 0.198 0.660 -1.934
C -0.966 0.225 -0.121
C -1.264 -1.147 -0.651
C 0.083 -1.794 -0.491
C 0.719 -1.137 0.558
C 0.088 0.095 0.787
C 0.588 1.171 1.696
N -0.517 1.786 2.435
H 0.423 -1.226 -2.922
H 1.876 -0.672 -1.963
H -0.695 0.927 -2.482
H 0.753 1.490 -1.523
H -1.692 1.023 -0.081
H -1.958 -1.638 0.045
H -1.691 -1.183 -1.649
H 0.296 -2.807 -0.799
H 1.638 -1.455 1.031
H 1.370 0.751 2.339
H 1.059 1.959 1.100
H -0.166 2.497 3.062
H -0.970 1.085 3.008

Product (Å), 26.5 kcal/mol from the start
C 0.531 0.457 -2.566
C -0.064 1.608 -2.255
C -1.110 -0.467 0.565
C -1.293 -1.854 0.025
C 0.083 -2.442 0.129
C 0.919 -1.523 0.646
C 0.179 -0.283 0.911
C 0.819 0.957 1.440
N -0.170 2.001 1.688
H 0.879 0.256 -3.570
H 0.686 -0.314 -1.824
H -0.218 2.374 -3.001
H -0.409 1.811 -1.250
H -1.891 0.274 0.621
H -2.027 -2.431 0.592
H -1.644 -1.832 -1.011
H 0.339 -3.447 -0.169
H 1.974 -1.655 0.839
H 1.415 0.695 2.323
H 1.522 1.332 0.692
H 0.285 2.841 2.018
H -0.805 1.706 2.419

Bond lengths, start to saddle to product (Å; atoms in order): C1–C5 1.55, 2.24, 3.98; C2–C3 1.55, 2.20, 3.65